[1,3] hydrogen shift: 10 computed examples (gas phase, no zero-point energy; closed-shell steps only; machine-learned potential)

(barrier; kJ/mol)
C=C1SC1C(C)=S>>C=C(S)C1SC1=C  254 ± 2
C=COPC(=C)C(=C)C>>C=CO/P=C(/C)C(=C)C  185 ± 3
C=C(O)/C(C)=C/CCC>>CCC/C=C(\C)C(C)=O  234 ± 2
C[BH-](C)[NH2+]C(=O)COC(F)(F)F>>C[BH-](C)/[NH+]=C(\O)COC(F)(F)F  225 ± 4
ON/C=C\S>>[O-]NCC=[SH+]  315 ± 8
CC1(Cl)CC(O)=CS1>>CC1(Cl)CC(=O)CS1  261 ± 2
C=C(/N=N/CN)SN>>C=C(N/N=C/N)SN  253 ± 2
C[Si](O)(CF)OC=S>>C[Si]([O-])(CF)[OH+]C=S  254 ± 2
O=C(O)C(CO)CO>>OCC(CO)=C(O)O  325 ± 1
C=C=C(C)C=C=N/C=C/C>>C=CC(=C)C=C=N/C=C/C  282 ± 3